Loss of hydrogen cyanide, calculated barrier and reaction energy (gas phase, electronic energies; products apart; closed-shell steps only)

barrier, reaction energy in kcal/mol
N#CCC=C=CC(F)F>>C#N.C=CC#CC(F)F  78.5 ± 0.6  +31.1 ± 0.6
N=CC1CCC1=S>>C#N.SC1=CCC1  39.9 ± 0.5  +16.4 ± 0.5
N#CCC=C=CCCl>>C#N.C=CC#CCCl  75.1 ± 0.6  +28.8 ± 0.6
N#CCC=C=CS>>C#N.C=CC#CS  73.7 ± 0.5  +27.1 ± 0.5
CC(C)C(C=N)CO>>C#N.CC(C)CCO  103.2 ± 2.1  +11.3 ± 0.6
CC=C=CCOC=N>>C#N.CC=C=CCO  67.6 ± 0.6  +13.3 ± 0.6
C=NC(C)(OCC)/C(C)=C\C>>C#N.CCO/C(C)=C(/C)CC  45.9 ± 0.8  +1.8 ± 0.8
C=NC1(C#N)SCC1=C>>C#N.C=C1CSC1=C=N  53.8 ± 0.6  +25.3 ± 0.6